O=C1C=C(C(F)(F)F)C(=O)N1 with 7 partners: lowest calculated barriers found (electronic energies, gas phase; relative to separate molecules; machine-learned potential, ±0.9 kcal/mol)

hydrogen bromide: O=C1NC(O)(Br)C=C1C(F)(F)F, barrier 15.3 kcal/mol, ΔE 1.7 kcal/mol
hydrogen chloride: O=C1NC(O)(Cl)C=C1C(F)(F)F, barrier 21.0 kcal/mol, ΔE 3.7 kcal/mol
aniline: N=C1C=CC=C[C@@H]1[C@@H]1C(=O)NC(=O)[C@H]1C(F)(F)F, barrier 22.1 kcal/mol, ΔE -4.1 kcal/mol
hydrogen cyanide: N=COC1=NC(=O)C(C(F)(F)F)=C1, barrier 33.3 kcal/mol, ΔE 15.8 kcal/mol
hydrogen fluoride: O=C1NC(O)(F)C=C1C(F)(F)F, barrier 34.0 kcal/mol, ΔE 1.9 kcal/mol
methanethiol: CS[C@@H]1C(=O)NC(=O)[C@H]1C(F)(F)F, barrier 36.6 kcal/mol, ΔE -26.8 kcal/mol
ethanol: CCO[C@@H]1C(=O)NC(=O)[C@H]1C(F)(F)F, barrier 38.5 kcal/mol, ΔE -19.3 kcal/mol